Easiest reactions found, calculated (electronic energies, gas phase; machine-learned potential)

From O=C1CC(=O)N(C2CO2)C(=O)N1
1. O=CCOC1=NC(=O)NC(=O)C1; barrier 170 ± 4 kJ/mol, reaction energy -18 ± 4 kJ/mol
2. O=CCOC1=NC(=O)CC(=O)N1; barrier 175 ± 4 kJ/mol, reaction energy 7 ± 4 kJ/mol
3. O=C1CC(O)=NC(=O)N1C1CO1; barrier 198 ± 4 kJ/mol, reaction energy 57 ± 4 kJ/mol
4. O=C1CC(=O)N(C2CO2)C(O)=N1; barrier 200 ± 4 kJ/mol, reaction energy 76 ± 4 kJ/mol
5. O=CCN1C(=O)CC(=O)NC1=O; barrier 238 ± 9 kJ/mol, reaction energy -107 ± 4 kJ/mol
6. CC(=O)N1C(=O)CC(=O)NC1=O; barrier 242 ± 9 kJ/mol, reaction energy -125 ± 4 kJ/mol
7. O=C1CC(=O)OC/C=N\C(=O)N1; barrier 270 ± 4 kJ/mol, reaction energy 37 ± 4 kJ/mol
8. O=C1CC(=O)O/C(=N\C2CO2)N1; barrier 352 ± 4 kJ/mol, reaction energy 93 ± 4 kJ/mol